Partners for Fc1ccc([SiH2]Cl)cc1: lowest computed barriers found (gas phase, electronic energies; reactants and products apart; ±0.9 kcal/mol)

- formonitrile oxide → FC1=C[C@H]2C=NO[C@@]2([SiH2]Cl)C=C1 (barrier 17.9 kcal/mol, reaction energy -8.6 kcal/mol)
- cyclopentadiene → Fc1ccc([Si@H](Cl)[C@H]2C=CCC2)cc1 (barrier 23.8 kcal/mol, reaction energy -28.2 kcal/mol)
- boron trifluoride → FBF.Fc1ccc([SiH](F)Cl)cc1 (barrier 24.8 kcal/mol, reaction energy -2.8 kcal/mol)
- hydrogen fluoride → Fc1ccc([SiH](F)Cl)cc1.[H][H] (barrier 32.1 kcal/mol, reaction energy -30.6 kcal/mol)
- water → O[SiH](Cl)c1ccc(F)cc1.[H][H] (barrier 35.3 kcal/mol, reaction energy -21.8 kcal/mol)
- methyl vinyl ether → CO[C@H]1C[C@@H]2C=C(F)[C@H]1C=C2[SiH2]Cl (barrier 35.4 kcal/mol, reaction energy 2.2 kcal/mol)